Calculated barriers (gas phase, no zero-point energy)

reactant: N#C/[CH:1]=C(/N)N[PH2:2]
product: N#C[CH2:1]/C(N)=[NH+]\[PH-:2]
bonds: broken P2–H3; formed C1–H3
barrier: 38.1 ± 0.5 kcal/mol

reactant: N/C(=C/C#[N:1])[NH:2]P
product: N/C(C=C=[NH:1])=[N:2]\P
bonds: broken N2–H3; formed N1–H3
barrier: 48.9 ± 0.5 kcal/mol

reactant: N/C(=C/C#[N:1])N[PH2:2]
product: NC1=C[C][NH:1][PH:2]N1
bonds: broken P2–H3; formed N1–P2, N1–H3
barrier: 59.2 ± 0.5 kcal/mol

reactant: N/C(=C/C#[N:1])[NH:2][PH2:3]
product: NC(C=C=[N:1][PH2:3])=[NH:2]
bonds: broken N2–P3; formed N1–P3
barrier: 62.8 ± 0.5 kcal/mol

reactant: N/[C:2](=C/C#[N:1])N[PH2:3]
product: N[C:2]1(C=C=[NH:1])N[PH:3]1
bonds: broken P3–H4; formed N1–H4, C2–P3
barrier: 67.6 ± 0.5 kcal/mol

reactant: C(C1=C([OH:2])[Si@H]2C[C@@H]1CCO2)#[CH:1]
product: C(=C1C(=[O:2])[Si@H]2C[C@@H]1CCO2)=[CH2:1]
bonds: broken O2–H3; formed C1–H3
barrier: 36.7 ± 0.8 kcal/mol

reactant: O[C:2]1=C(C#[CH:1])[C@@H]2C[Si@H]1OC[CH2:3]2
product: O[C@:2]12C(=C=[CH2:1])[C@@H]3C[Si@H]1OC[C@@H:3]32
bonds: broken C3–H4; formed C1–H4, C2–C3
barrier: 69.4 ± 0.8 kcal/mol

reactant: C#CC1=C(O)[Si@H]2C[C@@H]1[CH2:1][CH2:2][O:3]2
product: C#CC1=C(O)[Si@H]([OH:3])C[C@@H]1[CH:1]=[CH2:2]
bonds: broken C1–H4, C2–O3; formed O3–H4
barrier: 78.3 ± 0.8 kcal/mol

reactant: C1C2=[N:4]C[C@H]1[C@@H:2]([CH3:1])[O:3]2
product: C1C(=[O:3])[NH:4]CC1[CH:2]=[CH2:1]
bonds: broken C1–H5, C2–O3; formed N4–H5
barrier: 15.1 ± 0.6 kcal/mol

reactant: C[C@H]1OC2=[N:1][CH2:2][C@@H]1C2
product: C[C@H]1OC2=[NH+:1][CH-:2][C@@H]1C2
bonds: broken C2–H3; formed N1–H3
barrier: 52.9 ± 2.1 kcal/mol